Computed reactions, easiest found (gas phase, no zero-point energy; products apart; from a machine-learned potential)

CCC(NCN)SC

| product | barrier (eV) | reaction energy (eV) |
|---|---|---|
| C/C=C/NCN.CS | 2.17 ± 0.03 | +0.89 ± 0.02 |
| C=NC(CC)SC.N | 2.35 ± 0.02 | +0.57 ± 0.02 |
| C=N.CCC(N)SC | 2.70 ± 0.02 | +0.79 ± 0.02 |
| CSCC(C)NCN | 3.77 ± 0.02 | 0.00 ± 0.02 |

---

C=CC1(P(C)C)CN1

| product | barrier (eV) | reaction energy (eV) |
|---|---|---|
| C=C[C-]([NH+]=C)P(C)C | 1.62 ± 0.02 | +0.49 ± 0.03 |
| C/C=C(\C=N)P(C)C | 2.49 ± 0.09 | -0.77 ± 0.02 |
| C=C=C(CN)P(C)C | 3.03 ± 0.02 | -0.01 ± 0.02 |
| C=C/C(=N/C)P(C)C | 3.06 ± 0.02 | -0.31 ± 0.02 |
| CP1CCCC12CN2 | 4.08 ± 0.03 | -0.69 ± 0.02 |

---

CN1CC(/C=C/CO)(CCl)O1

| product | barrier (eV) | reaction energy (eV) |
|---|---|---|
| C=NC.O=C(/C=C/CO)CCl | 1.71 ± 0.09 | -1.19 ± 0.03 |